Calculated barriers (electronic energies, gas phase; from a machine-learned potential, ±0.8 kcal/mol)

CN(C)C(C)(N)O

| product | barrier (kcal/mol) |
|---|---|
| CC(N)=O.CNC | 35.4 |
| CC(=O)N(C)C.N | 39.8 |
| CC(=N)O.CNC | 55.3 |

---

Cc1ccc(C(N)(O)CS)cc1

| product | barrier (kcal/mol) |
|---|---|
| Cc1ccc(C(=O)CS)cc1.N | 40.8 |
| Cc1ccc(C(=N)CS)cc1.O | 54.6 |
| CC1=CC=C2[C@H](C1)SC[C@]2(N)O | 75.0 |
| CS.Cc1ccc(C(N)=O)cc1 | 79.5 |

---

Nc1ccc(C(N)(O)CC=O)cc1

| product | barrier (kcal/mol) |
|---|---|
| N.Nc1ccc(C(=O)CC=O)cc1 | 37.8 |
| N/C(=C/C=O)c1ccc(N)cc1.O | 54.7 |
| NC1=C[C@H]2OC=C[C@](N)(O)[C@@H]2C=C1 | 74.1 |
| NC1=C[C@H]2O[C@@H]3C[C@](N)(O)C2=C[C@H]13 | 82.4 |
| N=C(O)CC=O.Nc1ccccc1 | 93.5 |

---

C[C@](N)(O)[C@H]1CO1

| product | barrier (kcal/mol) |
|---|---|
| CC(=O)C1CO1.N | 41.8 |
| CC(=N)C1CO1.O | 58.9 |

---

COc1ccc(CC(N)(O)[SiH3])cc1

| product | barrier (kcal/mol) |
|---|---|
| COc1ccc(CC(=O)[SiH3])cc1.N | 38.3 |
| COc1ccc(CC(=N)[SiH3])cc1.O | 52.0 |
| C=C1C=CC(OC)=CC1.N=C(O)[SiH3] | 58.7 |
| COc1ccc(CC(=N)O)cc1.[SiH4] | 62.2 |
| COC1=CC=C2C[C@](N)([SiH3])O[C@H]2C1 | 78.0 |

---

CCCC(N)(O)N(C)C

| product | barrier (kcal/mol) |
|---|---|
| CCCC(N)=O.CNC | 34.0 |
| CCCC(=N)N(C)C.O | 36.0 |
| CCCC(=O)N(C)C.N | 38.9 |
| CCCC(=N)O.CNC | 46.2 |
| CCC.CN(C)C(N)=O | 66.6 |
| CC/C=C(/N)O.CNC | 69.6 |